Lowest calculated barriers found (gas phase, electronic energies; relative to separate molecules; closed-shell steps only; from a machine-learned potential)

reaction, barrier, reaction energy (kcal/mol)
C[C@H]1C(=S)[C@]1(P)[C@@H](O)Cl >> C/C=C1/S[C@]1(P)[C@@H](O)Cl  30.3 ± 0.6  -10.6 ± 0.6
C[C@H]1C(=S)[C@]1(P)[C@@H](O)Cl >> C[C@@H](C=S)C(=P)[C@@H](O)Cl  38.1 ± 0.6  -10.9 ± 0.6
C#CBC=C.NNC1(O)CO1 >> C#C[BH-](C=C)OC1([NH2+]N)CO1  40.1 ± 0.8  -9.2 ± 0.8
C#CBC=C.NNC1(O)CO1 >> C=CB/C=C/OC1(NN)CO1  52.7 ± 0.8  -25.6 ± 0.8
C#CBC=C.NNC1(O)CO1 >> C=CBC(=C)NNC1(O)CO1  80.0 ± 2.1  -26.9 ± 0.8